Calculated start, saddle point and product (gas phase, no zero-point energy; ±0.7 kcal/mol)

CCSC(C)([SiH3])C(C)=O → CCS/C(C)=C(/C)O[SiH3] ([1,3] shift of a group)

Start (Å)
C 0.51 3.34 0.56
C -0.15 1.97 0.66
S 0.80 0.83 -0.38
C -0.21 -0.71 -0.33
C -0.66 -1.05 1.09
Si -1.66 -0.51 -1.54
C 0.70 -1.81 -0.87
C 1.86 -2.26 -0.03
O 0.45 -2.33 -1.94
H 1.54 3.30 0.89
H -0.03 4.05 1.18
H 0.49 3.70 -0.47
H -1.18 2.00 0.31
H -0.14 1.61 1.69
H 0.18 -1.04 1.78
H -1.12 -2.04 1.11
H -1.40 -0.34 1.45
H -2.49 -1.74 -1.54
H -1.20 -0.17 -2.89
H -2.49 0.59 -1.02
H 2.31 -1.43 0.51
H 1.50 -2.99 0.70
H 2.59 -2.75 -0.67

Saddle point (Å), 26.3 kcal/mol above the start
C 0.22 3.52 0.17
C -0.35 2.14 0.42
S 0.77 0.95 -0.35
C 0.09 -0.66 0.15
C -0.11 -0.84 1.63
Si -1.19 -0.60 -1.61
C 0.66 -1.69 -0.63
C 1.37 -2.89 -0.11
O 0.41 -1.60 -1.89
H 1.21 3.62 0.62
H -0.42 4.28 0.62
H 0.30 3.73 -0.89
H -1.34 2.04 -0.01
H -0.41 1.93 1.49
H 0.80 -0.59 2.19
H -0.39 -1.87 1.86
H -0.90 -0.20 1.99
H -1.99 -1.85 -1.56
H -1.09 -0.06 -2.99
H -2.06 0.42 -0.98
H 2.22 -2.59 0.51
H 0.69 -3.46 0.53
H 1.70 -3.52 -0.93

Product (Å), -14.9 kcal/mol from the start
C -0.47 3.34 0.01
C -0.34 1.97 0.64
S 0.86 1.01 -0.32
C 0.77 -0.57 0.45
C 1.24 -0.65 1.88
Si -1.03 -0.44 -2.31
C 0.39 -1.63 -0.28
C 0.41 -3.07 0.14
O -0.03 -1.54 -1.58
H 0.49 3.85 -0.00
H -1.17 3.95 0.58
H -0.83 3.27 -1.01
H -1.30 1.44 0.62
H -0.01 2.04 1.67
H 2.27 -0.29 1.96
H 1.19 -1.65 2.28
H 0.63 -0.01 2.52
H -1.88 -1.28 -3.18
H -0.30 0.51 -3.17
H -1.90 0.26 -1.34
H 0.80 -3.21 1.14
H -0.60 -3.47 0.09
H 1.02 -3.63 -0.57

Changing bonds at start, saddle and product (Å; atoms numbered as listed): C4–Si6 1.90, 2.18, 3.30; Si6–O9 2.81, 1.90, 1.65